Isomers by computed energy, kcal/mol (gas phase, electronic energies; best shapes found; machine-learned potential, ±0.6 kcal/mol)

| isomer | energy |
|---|---|
| C[C@H]1ONC[C@H]1C(=S)Cl | 0.0 |
| C[C@H]1ONC[C@@H]1C(=S)Cl | 0.2 |
| CC1ONC/C1=C(\S)Cl | 4.3 |
| C/C=C(/CNO)C(=S)Cl | 8.8 |
| CC1O[NH2+]C/C1=C(\[S-])Cl | 28.3 |

| isomer | energy |
|---|---|
| C=C([SiH2]O)/C(O)=N/O | 0.0 |
| O=C=C(CNO)[SiH2]O | 10.6 |
| O[SiH2][C@H]1CN2O[C@]12O | 27.8 |
| O[SiH2]C1=C(O)N(O)C1 | 29.6 |